Isomers, calculated energies in kcal/mol (electronic energies, gas phase; best shapes found; from a machine-learned potential, ±0.6 kcal/mol)

C/C(=C/[SiH3])CCBr  0
CC(/C=C/Br)C[SiH3]  4
C[C@@]1(C[SiH3])C[C@H]1Br  9

---

C[Si](C)(C)CC(=O)N=[N+]=[N-]  0
C[Si](C)(C)C1NN=NC1=O  4
C[Si](C)(C)Cc1nnno1  13